[1,2] shift of a group: 6 computed examples (gas phase, electronic energies; closed-shell steps only)

(reaction energy, barrier; kcal/mol)
CC(C)(C)O[N+](=O)[SiH2]Cl>>CC(C)(C)O/N=[O+]/[SiH2]Cl  -9 ± 1  19 ± 1
SC1=C2CC(C1)O2>>S[C@]12[C]O[C@H](C1)C2  -23 ± 2  11 ± 2
NC1=C2OC=NC1P2>>N[C][C@@]12OC=N[C@@H]1P2  -25 ± 1  12 ± 1
C[SiH2]C1=CCPC1Cl>>C[SiH2]C1=CC[PH](Cl)=C1  10 ± 1  43 ± 1
CCNONC>>CC[NH+]([O-])NC  -5 ± 1  29 ± 2
OC1NOCS/C1=C/Cl>>[O-][NH+]1CS/C(=C/Cl)C1O  6 ± 1  73 ± 1